Loss of fluoromethane, calculated (gas phase, no zero-point energy; products apart; closed-shell steps only; ±0.6 kcal/mol)

barrier, reaction energy in kcal/mol
B[C@H](C)[C@](O)(CC)CF | BC(C)C(=O)CC.CF | 90.3 | 13.6
C/C(O)=C(\S)CCF | C=C(S)C(C)=O.CF | 67.9 | 13.0
CC[SiH2]C(F)OC | CC[SiH2]C=O.CF | 80.5 | 15.2
C/C=C(/N)OCC(F)OC | C/C=C(/N)OCC=O.CF | 80.8 | 15.4
CNC(F)(NC)OC | CF.CNC(=O)NC | 60.8 | -8.5